Computed reactions, easiest found (electronic energies, gas phase; reactants and products apart; closed-shell steps only)

product, reaction energy, barrier (kcal/mol)

Reactions of CCCN(C)CC
C=C.CCCNC	22 ± 1	68 ± 1
C=CC.CCNC	19 ± 1	71 ± 1
CC[CH-][NH+](C)CC	61 ± 1	81 ± 1

---

Reactions of C=C=NN=C=C.CC=C1CSC1
C=C=N/N=C/CC1(C=C)CSC1	-37 ± 1	35 ± 1
C=C=NN(C=C)C(C)C1=CSC1	-28 ± 1	37 ± 1

---

Reactions of CC[C@]12S[C@@]1(N)CC[C@@H]2S
CC[C@]1(S)C(=N)CC[C@@H]1S	4 ± 1	28 ± 1
CC[C@]1(S)C(N)=CC[C@@H]1S	6 ± 1	42 ± 1
C/C=C1\[C@@H](S)CC[C@]1(N)S	10 ± 1	59 ± 1
CCC1=C(S)CCC1(N)S	5 ± 1	60 ± 1
CC[C@@]12C=CC[C@]1(N)S2.S	23 ± 1	70 ± 1
CC[C@H](S)[C@@]1(CC)SC1=N	24 ± 1	98 ± 2

---

Reactions of C=NC(N)O.CC1[SiH2]C1=N
C[C@H]1[SiH2][C@H]1NC/N=C(/N)O	-41 ± 1	29 ± 1
C[C@H]1[SiH2]/C1=N\CN[C@@H](N)O	-19 ± 1	38 ± 1
C=N[C@H](O)N[C@@]1(N)[SiH2][C@@H]1C	-23 ± 1	46 ± 1